Calculated reactions, lowest barriers found (gas phase, no zero-point energy; reactants and products apart)

Start: CCC(CC=O)N(S)OC

| product | barrier (kJ/mol) | reaction energy (kJ/mol) |
|---|---|---|
| CCC(CC=O)N=S.CO | 154 ± 3 | -14 ± 9 |
| CC[C@@H]1C[C@@H](O)SN1OC | 173 ± 3 | -55 ± 3 |
| C/C=C\N(S)OC.C=CO | 286 ± 3 | +136 ± 3 |
| CCC(CC=O)(NS)OC | 339 ± 4 | -133 ± 3 |


Start: ClC1=COOCN1

| product | barrier (kJ/mol) | reaction energy (kJ/mol) |
|---|---|---|
| C=O.N=C(Cl)C=O | 12 ± 2 | -180 ± 2 |


Start: C=C(C)CC(Cl)C=N

| product | barrier (kJ/mol) | reaction energy (kJ/mol) |
|---|---|---|
| C=C1CNCC(Cl)C1 | 206 ± 2 | -43 ± 2 |
| C=C(C)/C=C/C=N.Cl | 245 ± 2 | +39 ± 2 |
| CC1=CC(Cl)CNC1 | 306 ± 2 | -53 ± 2 |
| CC1(C)CC(Cl)C=N1 | 315 ± 2 | -77 ± 2 |
| C=C1C[C@@H](N)[C@H](Cl)C1 | 364 ± 2 | -55 ± 2 |
| C[C@@H]1CN=C[C@@H](Cl)C1 | 397 ± 2 | -64 ± 2 |
| C#N.C=C(C)CCCl | 425 ± 2 | +37 ± 2 |


Start: C=C1NC1C=O.N=C=C=C=S

| product | barrier (kJ/mol) | reaction energy (kJ/mol) |
|---|---|---|
| CC1=NC1C=O.N#CC#CS | 76 ± 3 | -43 ± 3 |
| N=C=C=C(S)CC1=NC1C=O | 93 ± 3 | -48 ± 3 |
| N=C=C1[C]SC[C@@]12N[C@H]2C=O | 125 ± 4 | -56 ± 4 |
| C=C1N[C@@H]1[C@@H]1OSC#CC1=N | 203 ± 4 | +125 ± 3 |